Loss of methanethiol, calculated (electronic energies, gas phase; products apart; closed-shell steps only; ±0.7 kcal/mol)

reaction energy in kcal/mol
CS[C@@](C)(N)[C@H]1N[C@]1(C)Br → CC(=N)[C@H]1N[C@]1(C)Br.CS: +16.2
CS[C@@H]1CP[C@](C)(SC)O1 → C=C1OC(SC)CP1.CS: +22.3
CS[C@@H]1CP[C@](C)(SC)O1 → CS.CSC1(C)OC=CP1: +22.0
CSC(P)(C=O)OCCS → CS.O=CC(=P)OCCS: +14.3
CSC(C)(N)CC=O → C=C(N)CC=O.CS: +20.4
CS[C@@](C)(N)[C@H]1N[C@]1(C)Br → C=C(N)[C@H]1N[C@]1(C)Br.CS: +16.6
CCC(O)(CS)COC → CCC(=O)COC.CS: +13.3
C[SiH2]CC(C)(N)SC → CS.C[SiH2]CC(C)=N: +15.2
CSC1(O)CN=C=CC1=O → CS.O=C1C=C=NCC1=O: +21.8
CCC([SiH3])(CN)SC → CCC(=[SiH2])CN.CS: +41.6